Computed reactions, easiest found (gas phase, no zero-point energy; products apart; closed-shell steps only)

reaction, reaction energy, barrier (eV)
CCO/C=C1/CCC(O)(S)S1>>CCO/C=C1/CCC(=O)S1.S  0.05 ± 0.03  1.64 ± 0.03
CCO/C=C1/CCC(O)(S)S1>>CCO/C=C1/CCC(=S)S1.O  0.16 ± 0.03  1.65 ± 0.03
CCO/C=C1/CCC(O)(S)S1>>CCO/C=C(\S)CCC(O)=S  0.08 ± 0.03  1.85 ± 0.03
CCO/C=C1/CCC(O)(S)S1>>CCO/C=C(\S)CCC(=O)S  0.04 ± 0.03  1.99 ± 0.03
CCO/C=C1/CCC(O)(S)S1>>C=C.O=C[C@H]1CC[C@@](O)(S)S1  0.50 ± 0.03  2.14 ± 0.03
C=C/C(C)=C(\CC)CN>>C=C[C@@]1(C)[C@@H](C)[C@H]1CN  0.45 ± 0.03  3.24 ± 0.03
C=C/C(C)=C(\CC)CN>>C.C=C=C(C)C(=C)CN  1.27 ± 0.03  3.72 ± 0.09
C=C/C(C)=C(\CC)CN>>C=C(CC)/C(C)=C/CN  -0.01 ± 0.03  4.65 ± 0.03
C=C(C)C(Cl)CNC>>C=C(C)/C=C/NC.Cl  0.40 ± 0.02  2.25 ± 0.02
C=C(C)C(Cl)CNC>>CN1CC(Cl)C1(C)C  0.13 ± 0.02  3.00 ± 0.02
C=C(C)C(Cl)CNC>>C=C(C)CCl.C=NC  0.90 ± 0.02  3.90 ± 0.02
C=C(C)C(Cl)CNC>>CC1(C)CNCC1Cl  -0.73 ± 0.02  3.98 ± 0.02
B[C@H](C)[C@@](C)(F)C(=S)S>>BF.C/C=C(/C)C(=S)S  -0.89 ± 0.03  0.42 ± 0.03
B[C@H](C)[C@@](C)(F)C(=S)S>>C[BH-]1CC(C)(F)C(S)=[S+]1  -1.14 ± 0.03  2.21 ± 0.03
B[C@H](C)[C@@](C)(F)C(=S)S>>BCC(F)(CC)C(=S)S  -0.09 ± 0.03  3.20 ± 0.03
C/N=C(\NC)NC=O>>CNC(=NC=O)NC  -0.13 ± 0.02  1.49 ± 0.02
C/N=C(\NC)NC=O>>CNC(=N)N(C)C=O  -0.11 ± 0.02  1.57 ± 0.02
C/N=C(\NC)NC=O>>C/N=C(/N=C/O)NC  0.57 ± 0.02  2.10 ± 0.03
C/N=C(\NC)NC=O>>C/N=C(/N=C\[O-])[NH2+]C  1.79 ± 0.02  2.30 ± 0.02
C/N=C(\NC)NC=O>>CNC1=NC(O)N1C  1.09 ± 0.02  2.90 ± 0.03
CCC[Si](C)(/C=N/C)NO>>CCC[Si](C)(O)N/C=N/C  -3.80 ± 0.03  2.04 ± 0.03
CCC[Si](C)(/C=N/C)NO>>CCCN[Si](C)(O)/C=N/C  -3.08 ± 0.03  2.13 ± 0.09
CCC[Si](C)(/C=N/C)NO>>CC[C@H]1N[Si@@]1(C)/C=N/C.O  0.05 ± 0.03  3.68 ± 0.09
CCC[Si](C)(/C=N/C)NO>>C/N=C/[Si](C)=N/O.CCC  2.09 ± 0.03  3.78 ± 0.03